Easiest reactions found, calculated (gas phase, no zero-point energy; ±1.9 kJ/mol)

**CC(=O)/C=C(\O)c1ccco1**
1. C/C(O)=C/C(=O)c1ccco1; barrier 11 kJ/mol   energy change -4 kJ/mol